Computed reactions, easiest found (electronic energies, gas phase; products apart; closed-shell steps only)

Start: C/C=C(\C)CPCC
* C=C(C)C(C)PCC, ΔE 0.2 ± 0.6 kcal/mol, barrier 49.4 ± 0.6 kcal/mol
* CCP1C[C@H](C)[C@H]1C, ΔE -5.8 ± 0.6 kcal/mol, barrier 57.8 ± 2.1 kcal/mol
* C.C=PC/C(C)=C/C, ΔE 20.0 ± 0.6 kcal/mol, barrier 90.0 ± 2.1 kcal/mol
* CC[C@]1(C)CP[C@H]1C, ΔE -2.8 ± 0.6 kcal/mol, barrier 94.3 ± 0.6 kcal/mol

* * *

Start: CC1(C)OCCC(Br)C1(C)C
* Br.CC1(C)C=CCOC1(C)C, ΔE 20.4 ± 0.8 kcal/mol, barrier 59.4 ± 0.8 kcal/mol
* C=C(C)C(C)(C)C(Br)CCO, ΔE 15.2 ± 0.8 kcal/mol, barrier 70.1 ± 0.8 kcal/mol
* C=CC(Br)C(C)(C)C(C)(C)O, ΔE 16.7 ± 0.8 kcal/mol, barrier 84.3 ± 0.8 kcal/mol
* CC(C)C(C)(C)C(Br)CC=O, ΔE 7.5 ± 0.8 kcal/mol, barrier 90.3 ± 2.1 kcal/mol
* C=C(C)C(C)(C)OCCCBr, ΔE 22.4 ± 0.8 kcal/mol, barrier 106.9 ± 0.8 kcal/mol

* * *

Start: CC[C@]1(N)OC[C@@H]([SiH3])[C@H]1C
* CCC(=N)[C@H](C)[C@H]([SiH3])CO, ΔE 7.7 ± 0.7 kcal/mol, barrier 55.5 ± 0.7 kcal/mol
* CCC(=N)OCC([SiH3])CC, ΔE 3.1 ± 0.7 kcal/mol, barrier 96.5 ± 0.7 kcal/mol

* * *

Start: C=C(Cl)[Si](C)(C)CC
* C#C[Si](C)(C)CC.Cl, ΔE 24.1 ± 0.6 kcal/mol, barrier 61.9 ± 0.6 kcal/mol
* C=C.CC(Cl)=[Si](C)C, ΔE 55.4 ± 0.6 kcal/mol, barrier 62.3 ± 0.6 kcal/mol
* C=C1CC[Si]1(C)C.Cl, ΔE 23.3 ± 0.6 kcal/mol, barrier 81.9 ± 0.6 kcal/mol
* C=CCl.C=[Si](C)CC, ΔE 56.8 ± 0.6 kcal/mol, barrier 91.1 ± 0.6 kcal/mol
* C[Si]1(C)CCCC1Cl, ΔE -12.5 ± 0.6 kcal/mol, barrier 103.7 ± 0.6 kcal/mol